[1,5] shift of a group, calculated barrier and reaction energy (gas phase, no zero-point energy; closed-shell steps only; from a machine-learned potential)

(barrier, reaction energy; kcal/mol)
- CCC#C/C(=N\CC)C(N)O → C=NC(=C=C(C)CC)C(N)O: 78.8 ± 0.8, +6.4 ± 0.8
- FC12C[SiH2]N1C=CC2=S → FC12C[SiH2]N=CC=C1S2: 35.3 ± 0.7, +11.8 ± 0.7
- C=C(C)C=C=C(C)SC → CC/C(C)=C\C#CSC: 82.2 ± 0.6, +3.1 ± 0.6
- COC(=S)C(=S)C1CO1 → COC1=[S+]CC([O-])C1=S: 37.6 ± 0.6, +27.6 ± 2.1
- C#C/C(C=C=CN)=C/C → C#C/C=C(/C#C)C(C)N: 62.6 ± 0.7, +2.1 ± 0.6
- C=C1C=CP(C)S1 → C/P=C/C=C1/CS1: 54.6 ± 0.5, +40.4 ± 0.5
- Cl[SiH2]c1ccc(Cl)cc1 → Cl[SiH2]C1C=C=CC=C1Cl: 92.5 ± 0.6, +74.9 ± 0.7
- CC1OC=C1C(=O)F → CC1OC(F)=C1C=O: 39.2 ± 0.6, +13.6 ± 0.6
- FC12C[SiH2]N1C=CC2=S → FC12C[SiH2]SC1=CC=N2: 58.6 ± 0.7, -14.9 ± 0.6
- C=N/C(CC)=C(/C)NC → CC/N=C(/CC)C(C)=N: 65.6 ± 0.6, -9.0 ± 0.6